Computed reactions and their energies (gas phase, no zero-point energy; products apart, ions in contact; closed-shell steps only)

reactant: N[C@H]1COC[C@:1](N)([Cl:2])O1
product: NC1COC[C:1](=[NH2+])O1.[Cl-:2]
bonds: broken C1–Cl2
reaction energy: 9 ± 1 kcal/mol

reactant: N[C@H]1COC[C@@:1](Cl)([NH2:2])[O:3]1
product: NC(COC[C:1](Cl)=[NH:2])[OH:3]
bonds: broken C1–O3, N2–H4; formed O3–H4
reaction energy: 16 ± 1 kcal/mol

* * *

reactant: C/C([S:1][Cl:2])=[C:3](\Cl)CCSN
product: CC(=[S:1])[C:3](Cl)(CCSN)[Cl:2]
bonds: broken S1–Cl2; formed Cl2–C3
reaction energy: 0 ± 1 kcal/mol

* * *

reactant: CO[C:1]1([CH3:2])CC(C)(C)CC[O:3]1
product: CO[C:1](CC(C)(C)CC[OH:3])=[CH2:2]
bonds: broken C1–O3, C2–H4; formed O3–H4
reaction energy: 17 ± 1 kcal/mol

reactant: CO[C:1]1(C)CC(C)(C)C[CH2:2][O:3]1
product: CO[CH:1](C)CC(C)(C)C[CH:2]=[O:3]
bonds: broken C1–O3, C2–H4; formed C1–H4
reaction energy: 8 ± 1 kcal/mol

reactant: COC1(C)CC(C)(C)[CH2:1][CH2:2][O:3]1
product: COC(C)(CC(C)(C)[CH:1]=[CH2:2])[OH:3]
bonds: broken C1–H4, C2–O3; formed O3–H4
reaction energy: 13 ± 1 kcal/mol

reactant: CC1(C)CCO[C:3](C)([O:2][CH3:1])C1
product: CC1(C)CCO[CH:3](C)C1.[CH2:1]=[O:2]
bonds: broken C1–H4, O2–C3; formed C3–H4
reaction energy: 14 ± 1 kcal/mol

* * *

reactant: CCOCNC1=N[O:1][O:2]1
product: CCOCNC(N=[O:1])=[O:2]
bonds: broken O1–O2
reaction energy: -62 ± 2 kcal/mol

* * *

reactant: C[C:1](N)([F:2])[NH:3]N
product: C/[C:1](N)=[N:3]/N.[FH:2]
bonds: broken C1–F2, N3–H4; formed F2–H4
reaction energy: 5 ± 1 kcal/mol

reactant: C[C:1](NN)([NH2:2])[F:3]
product: C[C:1](NN)=[NH:2].[FH:3]
bonds: broken C1–F3, N2–H4; formed F3–H4
reaction energy: 10 ± 1 kcal/mol

reactant: C[C:1](N)(NN)[F:2]
product: C/[C:1](N)=[NH+]\N.[F-:2]
bonds: broken C1–F2
reaction energy: 25 ± 1 kcal/mol

reactant: C[C:1]([NH2:2])([F:3])[NH:4]N
product: C/[C:1]([NH2:2])=[N:4]\N.[FH:3]
bonds: broken C1–F3, N2–H5, N4–H6; formed N2–H6, F3–H5
reaction energy: 9 ± 1 kcal/mol

* * *

reactant: CO[C@@H]([C@@H](C)[PH2:3])[C:2]([SiH2]N)=[CH2:1]
product: CO[C@H]1[C@@H](C)[PH:3][C@@:2]1([SiH2]N)[CH3:1]
bonds: broken P3–H4; formed C1–H4, C2–P3
reaction energy: -7 ± 1 kcal/mol

reactant: CO[C@H:2](C([SiH2]N)=[CH2:1])[C@H:3](P)[CH3:4]
product: CO/[CH:2]=C(/[SiH2]N)[CH3:1].P[CH:3]=[CH2:4]
bonds: broken C2–C3, C4–H5; formed C1–H5
reaction energy: 21 ± 1 kcal/mol

reactant: CO[C@@H]([C@@H](C)P)[C:2](=[CH2:1])[SiH2:3]N
product: CO[C@@H]([C@@H](C)P)[C@H:2]1[CH2:1][Si@@H:3]1N
bonds: broken Si3–H4; formed C1–Si3, C2–H4
reaction energy: 11 ± 1 kcal/mol

reactant: CO[C@@H]([C@H](P)[CH3:3])[C:2]([SiH2]N)=[CH2:1]
product: CO[C@H]1[C@H](P)[CH2:3][CH2:1][C@H:2]1[SiH2]N
bonds: broken C3–H4; formed C1–C3, C2–H4
reaction energy: -15 ± 1 kcal/mol

reactant: C[C@@H](P)[C@H](O[CH3:3])[C:2]([SiH2]N)=[CH2:1]
product: C[C@@H](P)[C@@H]1O[CH2:3][CH2:1][C@@H:2]1[SiH2]N
bonds: broken C3–H4; formed C1–C3, C2–H4
reaction energy: -17 ± 1 kcal/mol

* * *

reactant: C=COS[C:1](CNN)([CH3:2])[Cl:3]
product: C=COS[C:1](CNN)=[CH2:2].[ClH:3]
bonds: broken C1–Cl3, C2–H4; formed Cl3–H4
reaction energy: 18 ± 1 kcal/mol

reactant: C[C:4](CNN)([S:3][O:2]C=[CH2:1])[Cl:5]
product: C([CH2:1][Cl:5])=[O:2].C[C:4](CNN)=[S:3]
bonds: broken O2–S3, C4–Cl5; formed C1–Cl5
reaction energy: -4 ± 1 kcal/mol

reactant: C=COSC(C)(Cl)[CH2:1][NH:2][NH2:3]
product: C=COSC(C)(Cl)[CH:1]=[NH:2].[NH3:3]
bonds: broken C1–H4, N2–N3; formed N3–H4
reaction energy: -13 ± 1 kcal/mol

reactant: C[C:3](Cl)(CNN)[S:2]OC=[CH2:1]
product: C[C:3](Cl)(CNN)[CH2:1]/C=[O+]\[S-:2]
bonds: broken S2–C3; formed C1–C3
reaction energy: 12 ± 1 kcal/mol

reactant: C=CO[S:1][C:2](Cl)(CNN)[CH3:3]
product: C=CO[SH:1].NNC[C:2](Cl)=[CH2:3]
bonds: broken S1–C2, C3–H4; formed S1–H4
reaction energy: 27 ± 1 kcal/mol

* * *

reactant: C/[CH:1]=[CH:2]/N/[C:3](C)=C\[CH3:4]
product: C[CH2:1][C@@H:2]1N[C@:3]1(C)C=[CH2:4]
bonds: broken C4–H5; formed C1–H5, C2–C3
reaction energy: 11 ± 1 kcal/mol

reactant: C/C=C/[NH:1]/C(C)=[CH:2]\C
product: C/C=C/[N:1]=C(\C)[CH2:2]C
bonds: broken N1–H3; formed C2–H3
reaction energy: -4 ± 1 kcal/mol

reactant: C/C=C(\[NH:1]/C=C/C)[CH3:2]
product: C/C=C/[NH2+:1]C([CH-]C)=[CH2:2]
bonds: broken C2–H3; formed N1–H3
reaction energy: 65 ± 1 kcal/mol